Calculated barriers (electronic energies, gas phase; relative to separate molecules; closed-shell steps only; from a machine-learned potential)

product, barrier (kcal/mol)

CC(C)/N=C1\CCC(F)(S)S1
CC(C)/N=C1\CCC(=S)S1.F	37.8 ± 0.8  (loss of hydrogen fluoride)
CC(C)NC(=S)CCC(F)=S	42.6 ± 0.8
CC(C)/N=C(/S)CCC(F)=S	43.8 ± 0.8
CC(C)/N=C(/S)C/C=C(\F)S	74.1 ± 2.1
C.C/C=N/C1=CCC(F)(S)S1	78.7 ± 0.8  (loss of methane)
C.C/C=N\C1=CCC(F)(S)S1	85.2 ± 0.8  (loss of methane)
CC/C(=N\C(C)C)SC(F)=S	85.3 ± 0.8

CCCCNCC
C.C=NCCCC	85.2 ± 2.1  (loss of methane)
CC=N.CCCC	87.6 ± 2.1
C=C.CCNCC	97.9 ± 2.1  (loss of ethylene)
CCCCCCN	115.6 ± 2.1

C=C(CCC)C(C)CN
C=C.C=C(C)C(C)CN	58.7 ± 0.7  (loss of ethylene)
C=C(C)C(=C)CCC.N	74.7 ± 0.6  (loss of ammonia)

NCC(=S)OCl.NCCCCF
NCC(OCl)SNCCCCF	48.2 ± 0.8  (addition)

CO/C(C[OH+]C)=N/O
COC/C(=N\O)[OH+]C	12.4 ± 0.6  ([1,4] hydrogen shift)
COC/C(=[NH+]\O)OC	35.9 ± 0.6  ([1,4] hydrogen shift)
C.CO/C(C=[OH+])=N/O	70.8 ± 0.6  (loss of methane)

CC(=O)C(=O)C1=CNOCC1
C=C(C=N)C(=O)C(C)=O.C=O	36.3 ± 0.8  (retro-[4+2] cycloaddition)
C=C/C(=C\NO)C(=O)C(C)=O	63.8 ± 0.8
CC(=O)C(=O)C1=C[NH+]([O-])CC1	66.7 ± 2.1  ([1,2] shift of a group)
C=C(O)C(=O)C1=CNOCC1	70.4 ± 0.8  ([1,3] hydrogen shift)
C[C@@H]1O[C@H]2NOCC=C2C1=O	83.0 ± 0.8

CC/N=C1/OC1(C)N
CCN1C(=O)C1(C)N	14.2 ± 0.6  ([1,3] shift of a group)
CCNC(=O)C(C)=N	19.8 ± 0.6
C/C=N/C(=O)C(C)N	21.7 ± 0.6
CC/N=C(/O)C(C)=N	53.0 ± 0.6

C1CN2CCC(C2)O1
OCCN1CC=CC1	69.9 ± 0.6
OCCN1C=CCC1	79.9 ± 0.6
CC1CCN=CCO1	84.1 ± 2.1
C=CN1CCC(O)C1	89.4 ± 0.6

O=C(Cl)[C@@H]1[C@@H]2NN1S2
O=C(Cl)[C@H]1N=[NH+][C@@H]1[S-]	7.9 ± 2.1  (ring opening)
O=C(Cl)C1C=[NH+]N1[S-]	18.3 ± 0.6  (ring opening)

CBCN(C)/C(C)=C/OC
CBCN(C)C1(C)COC1	76.3 ± 2.1

C/C=C/C(C)F.N#C[C@@H]1S[C@@H]1F
C/C(F)=C/[C@H](C)C(=N)[C@@H]1S[C@@H]1F	38.9 ± 0.8  (addition)
C/C(F)=C/[C@H](C)/N=C/[C@@H]1S[C@@H]1F	43.1 ± 0.8  (addition)
C=C[C@H](S[C@@H](C#N)CF)[C@H](C)F	60.9 ± 0.9

C=C(CCl)C(=N)CP
PCC1=C(CCl)CN1	47.5 ± 0.6  (ring closure (ring of 4))
C=P.CC(=C=N)CCl	53.2 ± 0.6
N=C1CPCC1CCl	78.4 ± 0.6
C=CCCl.N#CCP	99.2 ± 0.6
C=C(C#N)CCl.CP	100.2 ± 0.6